Computed reactions and their energies (gas phase, no zero-point energy; products apart; closed-shell steps only; machine-learned potential)

# N#CC(=S)/C=N\O
1. N#C/C(S)=C/N=O; reaction energy 43 ± 9 kJ/mol  ([1,5] hydrogen shift)
2. N#CC([S-])C=[N+]=O; reaction energy 165 ± 9 kJ/mol  ([1,4] hydrogen shift)
3. N#CC1(S)C=NO1; reaction energy 71 ± 2 kJ/mol
4. N=C1S/C1=C/N=O; reaction energy 148 ± 9 kJ/mol
5. [NH+]#CC(=S)/C=N\[O-]; reaction energy 179 ± 9 kJ/mol  ([1,6] hydrogen shift)
6. N#CC(=S)CN=O; reaction energy 69 ± 2 kJ/mol  ([1,3] hydrogen shift)

# S=C1BOC1
1. [S+]#C[BH-]1CO1; reaction energy 119 ± 2 kJ/mol  ([1,2] shift of a group)
2. B=O.C=C=S; reaction energy -14 ± 2 kJ/mol  (retro-[2+2] cycloaddition)
3. B1SC12CO2; reaction energy 121 ± 2 kJ/mol
4. [SH+]=C1[BH-]2OC21; reaction energy 56 ± 2 kJ/mol

# OC#C[C@H]1C[C@@H]1F
1. O=C=C[C@H]1C[C@@H]1F; reaction energy -124 ± 2 kJ/mol
2. CC(F)C=C=C=O; reaction energy -113 ± 2 kJ/mol
3. OC#C/C=C/CF; reaction energy -39 ± 2 kJ/mol
4. O=C=C=CCCF; reaction energy -104 ± 2 kJ/mol
5. C/C(C#CO)=C/F; reaction energy -49 ± 2 kJ/mol
6. F.OC#CC1=CC1; reaction energy 137 ± 2 kJ/mol  (loss of hydrogen fluoride)
7. C=C(F)C=C=CO; reaction energy -83 ± 2 kJ/mol
8. F.OC#CC1C=C1; reaction energy 153 ± 2 kJ/mol  (loss of hydrogen fluoride)

# CC#C/C(=C1/CN1)C(N)S
1. CC=C=C(C1=NC1)C(N)S; reaction energy -16 ± 3 kJ/mol  ([1,5] hydrogen shift)
2. CC#C[C@]1([C@@H](N)S)[C@H]2CN21; reaction energy 58 ± 3 kJ/mol